Calculated start, saddle point and product (gas phase, no zero-point energy; machine-learned potential, ±4 kJ/mol)

NCC(=O)NCc1ccncc1 → N/C=C(/O)NCc1ccncc1 ([1,3] hydrogen shift)

Reactant (Å):
N 3.1 -0.0 -1.2
C 2.6 -1.4 -0.9
C 1.1 -1.5 -0.7
O 0.6 -2.5 -0.1
N 0.4 -0.5 -1.2
C -1.0 -0.4 -1.1
C -1.5 0.3 0.2
C -1.3 -0.2 1.4
C -1.7 0.5 2.5
N -2.2 1.7 2.5
C -2.4 2.3 1.3
C -2.0 1.6 0.1
H 3.9 -0.0 -1.7
H 3.2 0.5 -0.3
H 2.9 -2.0 -1.7
H 3.1 -1.8 0.0
H 0.9 0.3 -1.5
H -1.4 0.1 -2.0
H -1.4 -1.4 -1.0
H -0.9 -1.2 1.5
H -1.6 0.1 3.5
H -2.8 3.3 1.2
H -2.2 2.1 -0.9

Transition state (Å), 284 kJ/mol above it:
N 3.1 0.2 -0.9
C 2.6 -1.2 -0.8
C 1.2 -1.3 -0.9
O 0.8 -2.4 -0.3
N 0.3 -0.5 -1.4
C -1.1 -0.5 -1.1
C -1.5 0.3 0.1
C -1.3 -0.3 1.4
C -1.5 0.5 2.5
N -2.0 1.8 2.4
C -2.2 2.3 1.2
C -1.9 1.6 0.0
H 3.9 0.2 -1.6
H 3.4 0.6 -0.0
H 3.1 -1.9 -1.4
H 2.0 -2.3 0.1
H 0.7 0.4 -1.7
H -1.7 -0.2 -2.0
H -1.4 -1.6 -1.0
H -0.9 -1.3 1.5
H -1.4 0.1 3.5
H -2.5 3.3 1.2
H -2.1 2.0 -0.9

Product (Å), at 109 kJ/mol:
N 2.8 0.4 -1.0
C 2.4 -0.9 -0.6
C 1.1 -1.3 -0.9
O 0.7 -2.5 -0.5
N 0.2 -0.6 -1.6
C -1.2 -0.6 -1.2
C -1.3 0.2 0.1
C -1.1 -0.3 1.3
C -1.2 0.4 2.5
N -1.6 1.7 2.5
C -1.9 2.2 1.3
C -1.8 1.5 0.1
H 3.5 0.4 -1.7
H 3.0 1.0 -0.2
H 3.1 -1.5 -0.1
H 1.4 -3.0 -0.0
H 0.6 0.3 -1.8
H -1.8 -0.1 -2.0
H -1.5 -1.6 -1.0
H -0.7 -1.4 1.4
H -1.0 0.0 3.4
H -2.2 3.3 1.3
H -2.0 2.0 -0.9

Changing bonds at start, saddle and product (Å; atoms numbered as listed): C2–H16 1.09, 1.54, 2.41; O4–H16 2.55, 1.25, 0.96